Calculated reactions and barriers (gas phase, electronic energies; reactants and products apart; ±0.6 kcal/mol)

C/C=C(\C)[N:1]1[C@H:2]([Cl:3])[C@:4]1(C)O → C/C=C(C)/[N:1]=[CH:2]\[C:4](C)(O)[Cl:3] (rearrangement): broken N1-C4, C2-Cl3; formed Cl3-C4; barrier 32 kcal/mol   ΔE = -13 kcal/mol

C/C(=[CH:1]\C)[N:2]1[C@H](Cl)[C@@:3]1(O)[CH3:4] → C/C([CH2:1]C)=[N:2]/C(Cl)[C:3](O)=[CH2:4] (rearrangement): broken N2-C3, C4-H5; formed C1-H5; barrier 33 kcal/mol   ΔE = -14 kcal/mol

C/C=C(\C)N1[C@H:1](Cl)[C@:2]1(C)[OH:3] → C/C=C(\C)N([CH2:1]Cl)[C:2](C)=[O:3] (rearrangement): broken C1-C2, O3-H4; formed C1-H4; barrier 43 kcal/mol   ΔE = -30 kcal/mol

* * *

CN(O)C[CH:1]([OH:2])[F:3] → CN(O)C[CH:1]=[O:2].[FH:3] (loss of hydrogen fluoride): broken C1-F3, O2-H4; formed F3-H4; barrier 50 kcal/mol   ΔE = 13 kcal/mol

OC(F)C[N:2]([CH3:1])[OH:3] → OC(F)C[N:2]=[CH2:1].[OH2:3] (loss of water): broken C1-H4, N2-O3; formed O3-H4; barrier 59 kcal/mol   ΔE = -21 kcal/mol

C[N:1]([OH:2])[CH2:3]C(O)F → C/[N:1]=[CH:3]/C(O)F.[OH2:2] (loss of water): broken N1-O2, C3-H4; formed O2-H4; barrier 63 kcal/mol   ΔE = -22 kcal/mol

C[N:1]([OH:2])[CH2:3]C(O)F → C/[N:1]=[CH:3]\C(O)F.[OH2:2] (loss of water): broken N1-O2, C3-H4; formed O2-H4; barrier 68 kcal/mol   ΔE = -15 kcal/mol

C[N:1]([OH:2])[CH2:3][CH:4](O)F → C[N:1]([CH2:3][OH:2])[CH:4](O)F (rearrangement): broken N1-O2, C3-C4; formed N1-C4, O2-C3; barrier 94 kcal/mol   ΔE = -31 kcal/mol

C[N:1]([OH:2])[CH2:3]C(O)F → C[N:1]=[O:2].OC(F)[CH3:3] (fragmentation): broken N1-C3, O2-H4; formed C3-H4; barrier 112 kcal/mol   ΔE = 22 kcal/mol

* * *

C=[C:1]=C/C=C1\[CH2:2][O:3]1 → C=[C:1]1C=CC(=[O:3])[CH2:2]1 ([1,5] shift of a group): broken C2-O3; formed C1-C2; barrier 25 kcal/mol   ΔE = -70 kcal/mol

C(=C/C=[C:2]1\CO1)=[CH2:1] → C(/C=C\[CH:2]1CO1)#[CH:1] ([1,5] hydrogen shift): broken C1-H3; formed C2-H3; barrier 47 kcal/mol   ΔE = -6 kcal/mol

* * *

CC=C=[CH:1][C:2](=O)[Cl:3] → CC=C=[C:1]=[C:2]=O.[ClH:3] (loss of hydrogen chloride): broken C1-H4, C2-Cl3; formed Cl3-H4; barrier 48 kcal/mol   ΔE = 35 kcal/mol

C[CH:1]=C=CC(Cl)=[O:2] → C[C:1]#C/C=C(/Cl)[OH:2] ([1,5] hydrogen shift): broken C1-H3; formed O2-H3; barrier 49 kcal/mol   ΔE = 13 kcal/mol

ClC(C=[C:2]=C[CH3:1])=[O:3] → Cl/C(=C/[C:2]1=C[CH2:1]1)[OH:3] (rearrangement): broken C1-H4; formed C1-C2, O3-H4; barrier 64 kcal/mol   ΔE = 35 kcal/mol

O=C(Cl)C=[C:2]=C[CH3:1] → O=C(Cl)/C=[CH:2]\C=[CH2:1] ([1,3] hydrogen shift): broken C1-H3; formed C2-H3; barrier 69 kcal/mol   ΔE = -12 kcal/mol

CC=C=[CH:1]C(Cl)=[O:2] → CC=C=[C:1]=C(Cl)[OH:2] ([1,3] hydrogen shift): broken C1-H3; formed O2-H3; barrier 73 kcal/mol   ΔE = 30 kcal/mol

* * *

CC/[CH:1]=C\[NH:2]S.ClC1C=C[CH:4]=[CH:3]1 → CC[C@H:1](/C=[N:2]/S)[C@H:4]1C=C[C@@H](Cl)[CH2:3]1 (addition): broken N2-H5; formed C1-C4, H5-C3; barrier 28 kcal/mol   ΔE = -30 kcal/mol

* * *

C[N:2](C#[CH:1])[CH:3](C(=N)Cl)[NH2:4] → C[N:2]=C=[CH2:1].N=C(Cl)[CH:3]=[NH:4] (fragmentation): broken N2-C3, N4-H5; formed C1-H5; barrier 33 kcal/mol   ΔE = 1 kcal/mol

CN(C#[CH:1])C(C(=N)Cl)[NH2:2] → CN1[C-]=[CH:1][NH2+:2]C1C(=N)Cl (ring closure (ring of 5)): formed C1-N2; barrier 37 kcal/mol   ΔE = 34 kcal/mol

C#CN(C)[CH:1](N)[C:2](=N)[Cl:3] → C#CN(C)[C:1](N)=[C:2]=N.[ClH:3] (loss of hydrogen chloride): broken C1-H4, C2-Cl3; formed Cl3-H4; barrier 55 kcal/mol   ΔE = 34 kcal/mol

C#C[N:1](C)[CH:2](C(=N)Cl)[NH2:3] → C#C[NH:1]C.N=C(Cl)[CH:2]=[NH:3] (fragmentation): broken N1-C2, N3-H4; formed N1-H4; barrier 62 kcal/mol   ΔE = 17 kcal/mol

C#CN(C)[CH:1](N)C(Cl)=[NH:2] → C#CN(C)/[C:1](N)=C(/Cl)[NH2:2] ([1,3] hydrogen shift): broken C1-H3; formed N2-H3; barrier 74 kcal/mol   ΔE = 4 kcal/mol

* * *

CC[C@@]1(CN)[C@@H:1]([OH:2])[N:3]1O → CCC(CN)([CH:1]=[O:2])[NH:3]O (rearrangement): broken C1-N3, O2-H4; formed N3-H4; barrier 45 kcal/mol   ΔE = -16 kcal/mol

* * *

CO[C@](C)(OCN)[C@@H:1]([SH:2])[Br:3] → COC(C)(OCN)[CH:1]=[S:2].[BrH:3] (loss of hydrogen bromide): broken C1-Br3, S2-H4; formed Br3-H4; barrier 41 kcal/mol   ΔE = 22 kcal/mol

CO[C@@](C)([C@@H](S)Br)[O:1][CH2:2][NH2:3] → CO[C@@](C)([C@@H](S)Br)[OH:1].[CH2:2]=[NH:3] (fragmentation): broken O1-C2, N3-H4; formed O1-H4; barrier 49 kcal/mol   ΔE = 14 kcal/mol

CO[C@:1](C)([O:2]CN)[C@@H:3](S)Br → CO/[C:1](C)=[C:3](/S)Br.NC[OH:2] (fragmentation): broken C1-O2, C3-H4; formed O2-H4; barrier 63 kcal/mol   ΔE = 21 kcal/mol

C[O:1][C@:2](C)(OCN)[C@@H:3](S)Br → C/[C:2](OCN)=[C:3](/S)Br.C[OH:1] (loss of methanol): broken O1-C2, C3-H4; formed O1-H4; barrier 67 kcal/mol   ΔE = 21 kcal/mol

C[O:1][C@:2](OCN)([C@@H](S)Br)[CH3:3] → C[OH:1].NCO[C:2](C(S)Br)=[CH2:3] (loss of methanol): broken O1-C2, C3-H4; formed O1-H4; barrier 71 kcal/mol   ΔE = 19 kcal/mol

CO[C@:1](C)(OCN)[C@H:2](Br)[SH:3] → Br[CH:2]=[S:3].CO[CH:1](C)OCN (fragmentation): broken C1-C2, S3-H4; formed C1-H4; barrier 83 kcal/mol   ΔE = 23 kcal/mol